Calculated barriers for different R in [R]C1CCN=N1 (loss of hydrogen) (gas phase, electronic energies; closed-shell steps only; lowest routes found; from a machine-learned potential)

R = aminomethyl: NCC1CCN=N1 → NCC1=NN=CC1.[H][H]

barrier, kcal/mol
FC(F)(F)OC1CCN=N1 → FC(F)(F)OC1=NN=CC1.[H][H]: 66.3 ± 0.7
C1CC(C2CC2)N=N1 → C1=NN=C(C2CC2)C1.[H][H]: 60.0 ± 0.6
C=CCC1CCN=N1 → C=CCC1=NN=CC1.[H][H]: 64.2 ± 0.6
CN(C)C1CCN=N1 → CN(C)C1=NN=CC1.[H][H]: 55.4 ± 0.6
CCC1CCN=N1 → CCC1=NN=CC1.[H][H]: 61.7 ± 0.5
NCC1CCN=N1 → NCC1=NN=CC1.[H][H]: 63.6 ± 0.5
FC(F)(F)C1CCN=N1 → FC(F)(F)C1=NN=CC1.[H][H]: 66.9 ± 0.6
FC1CCN=N1 → FC1=NN=CC1.[H][H]: 64.3 ± 0.4
[SiH3]C1CCN=N1 → [H][H].[SiH3]C1=NN=CC1: 62.1 ± 0.4
BrC1CCN=N1 → BrC1=NN=CC1.[H][H]: 65.9 ± 0.4
FCC1CCN=N1 → FCC1=NN=CC1.[H][H]: 64.5 ± 0.5
FC(F)C1CCN=N1 → FC(F)C1=NN=CC1.[H][H]: 66.9 ± 0.6
C[Si](C)(C)C1CCN=N1 → C[Si](C)(C)C1=NN=CC1.[H][H]: 61.5 ± 0.6
OCCC1CCN=N1 → OCCC1=NN=CC1.[H][H]: 63.8 ± 0.6
COc1ccc(C2CCN=N2)cc1 → COc1ccc(C2=NN=CC2)cc1.[H][H]: 59.4 ± 0.9
CSC1CCN=N1 → CSC1=NN=CC1.[H][H]: 61.2 ± 0.5
OC1CCN=N1 → OC1=NN=CC1.[H][H]: 58.4 ± 0.4